Lowest calculated barriers found (electronic energies, gas phase; relative to separate molecules; products apart, ions in contact; closed-shell steps only)

From CP1C=NCC1CCl

| product | reaction energy (kcal/mol) | barrier (kcal/mol) |
|---|---|---|
| C=C1CN=CP1C.Cl | 18.2 ± 0.6 | 60.2 ± 0.6 |
| [C-]#[N+]CC(CCl)PC | 20.6 ± 0.6 | 61.9 ± 0.6 |
| CP12(Cl)C=NCC1C2 | 16.5 ± 0.6 | 64.0 ± 0.6 |
| C.ClCC1C=NC=P1 | 17.9 ± 0.6 | 67.8 ± 0.6 |
| CP1C=[NH+][CH-]C1CCl | 28.1 ± 0.6 | 69.3 ± 0.6 |
| C/P=C\N=C/CCCl | 21.1 ± 0.6 | 91.8 ± 2.1 |

From CC(O)/C=N/O

| product | reaction energy (kcal/mol) | barrier (kcal/mol) |
|---|---|---|
| CC(O)C#N.O | -28.6 ± 0.4 | 62.4 ± 0.5 |
| C=C/C=N/O.O | 11.5 ± 0.4 | 70.7 ± 0.4 |
| CC(O)CN=O | 15.1 ± 0.4 | 76.5 ± 0.4 |
| C/C=C/N=O.O | 24.6 ± 0.4 | 81.2 ± 0.4 |

From NCC(F)C#CS

| product | reaction energy (kcal/mol) | barrier (kcal/mol) |
|---|---|---|
| [NH3+]CC(F)C#C[S-] | 13.9 ± 0.5 | 20.7 ± 0.5 |
| C=N.FC=C=CS | 26.7 ± 0.5 | 51.8 ± 0.5 |
| F.NCC=C=C=S | 8.2 ± 0.5 | 55.9 ± 0.5 |
| F.N/C=C\C#CS | 0.3 ± 0.5 | 60.6 ± 0.5 |
| F.N/C=C/C#CS | 2.8 ± 0.5 | 62.5 ± 0.5 |
| NCC=C=C(F)S | 3.9 ± 0.5 | 65.3 ± 0.5 |
| FC1C=C(S)NC1 | -32.0 ± 0.5 | 83.0 ± 2.1 |

From NC1=CC2ON2C1

| product | reaction energy (kcal/mol) | barrier (kcal/mol) |
|---|---|---|
| NC1=CC=[N+]([O-])C1 | -10.2 ± 0.5 | 29.7 ± 0.5 |
| NC1=CC(O)N=C1 | -44.0 ± 0.5 | 53.1 ± 0.5 |

From C/C(Br)=C(\C=O)C(C)C

| product | reaction energy (kcal/mol) | barrier (kcal/mol) |
|---|---|---|
| Br.C=C=C(C=O)C(C)C | 27.0 ± 0.7 | 64.0 ± 0.6 |
| C=CC.CC(Br)=C=CO | 46.9 ± 0.6 | 70.3 ± 0.6 |
| CC(C)C1=COCC1Br | -3.2 ± 0.6 | 71.8 ± 0.6 |
| C=O.CC(C)=C=C(C)Br | 39.6 ± 0.6 | 74.5 ± 0.6 |

From N=C1C=C[SiH2]1

| product | reaction energy (kcal/mol) | barrier (kcal/mol) |
|---|---|---|
| N=C=CC=[SiH2] | 27.8 ± 0.4 | 44.4 ± 0.4 |
| N=C1[C@@H]2C[Si@H]12 | 18.5 ± 0.4 | 70.1 ± 2.0 |
| NC1=CC=[SiH]1 | 28.0 ± 0.3 | 77.0 ± 0.4 |
| C=C[SiH2]C#N | -24.9 ± 0.4 | 78.0 ± 2.0 |
| [C]1N[C@@H]2[SiH2][C@H]12 | 62.8 ± 0.4 | 102.9 ± 0.4 |

From C=C(C)N(CC)C(Cl)[SiH2]C

| product | reaction energy (kcal/mol) | barrier (kcal/mol) |
|---|---|---|
| C=C(C)N(CC)C(C)[SiH2]Cl | -21.6 ± 0.7 | 21.2 ± 0.7 |
| C=C.C[SiH2]C(Cl)N=C(C)C | 20.0 ± 0.7 | 56.8 ± 0.7 |
| C=C(C)[NH+](CC)C(Cl)[SiH-]C | 56.9 ± 0.8 | 63.6 ± 0.7 |
| C=C(C)N(CCl)CC[SiH2]C | -1.1 ± 0.7 | 89.4 ± 0.7 |

From C/C(O)=N/C(C#N)C(O)=S

| product | reaction energy (kcal/mol) | barrier (kcal/mol) |
|---|---|---|
| CC(=O)N1[C@@H](C#N)[C@]1(O)S | 18.3 ± 0.7 | 30.9 ± 0.7 |
| C/C(O)=N/C(C#N)C(=O)S | -2.1 ± 0.7 | 32.8 ± 0.7 |
| C/C(O)=N/C=C=N.O=C=S | 12.6 ± 0.7 | 39.8 ± 0.7 |
| C#N.CC(=O)/N=C/C(O)=S | 17.1 ± 0.7 | 45.8 ± 0.7 |
| CC(=O)/N=C(/C#N)C(O)S | 7.3 ± 0.7 | 48.4 ± 0.7 |
| CC(O)/N=C/C#N.O=C=S | -0.5 ± 0.7 | 60.9 ± 0.7 |

From CCCN=N.O=N/C=C\F

| product | reaction energy (kcal/mol) | barrier (kcal/mol) |
|---|---|---|
| CCC=[N+]=N.O[N-]/C=C\F | 29.9 ± 2.1 | 42.8 ± 2.1 |

From BCC(N)O

| product | reaction energy (kcal/mol) | barrier (kcal/mol) |
|---|---|---|
| BCC=O.N | 9.1 ± 0.3 | 41.8 ± 0.4 |
| [NH3+][BH2-]CC=O | -27.6 ± 0.3 | 43.0 ± 0.4 |
| [BH2-]=CC([NH3+])O | 24.4 ± 0.3 | 43.8 ± 0.3 |

From C[C@H](C#CCl)[C@@H](C)CO

| product | reaction energy (kcal/mol) | barrier (kcal/mol) |
|---|---|---|
| C=CCO.CC=C=CCl | 21.3 ± 0.6 | 58.6 ± 0.6 |
| C=C(C)C(C)C#CCl.O | 11.2 ± 0.6 | 73.4 ± 0.6 |

From C#CS/C(Br)=N\C

| product | reaction energy (kcal/mol) | barrier (kcal/mol) |
|---|---|---|
| C=[C-]/[S+]=C(/Br)N=C | 36.5 ± 0.5 | 40.9 ± 0.5 |
| C/N=C(/Br)C=C=S | -20.8 ± 0.5 | 48.8 ± 0.6 |